Calculated reactions, lowest barriers found (gas phase, no zero-point energy; reactants and products apart)

product, barrier, reaction energy (kcal/mol)

From O=C1OC=CC1Cl
O=C/C=C\C(=O)Cl	34 ± 1	8 ± 1
O=C1C=CC(Cl)O1	44 ± 1	-7 ± 1
O=C[C@@H]1C(=O)[C@@H]1Cl	55 ± 1	42 ± 1
O=C/C=C(/Cl)C=O	59 ± 1	19 ± 1
O=C=C(Cl)CC=O	61 ± 1	24 ± 1
O=C=C(Cl)/C=C\O	76 ± 1	29 ± 1
Oc1occc1Cl	80 ± 1	8 ± 1

From C/C=C(\CS)SF
CC/C(C[S-])=[S+]/F	45 ± 1	42 ± 2
CC/C(C[S-])=[S+]\F	48 ± 1	40 ± 2
C=CC(=C)SF.S	53 ± 1	21 ± 1
C=C(SF)C(C)S	54 ± 1	2 ± 1
C[C@@H]1S[C@]1(F)CS	60 ± 2	-15 ± 1

From C/N=N/C(C)O.CC(C)(Br)C=N
C/N=N/[C@@H](C)O[C@@H](N)C(C)(C)Br	36 ± 1	-13 ± 1
C/C(O)=N\N(C)C(N)C(C)(C)Br	41 ± 1	-23 ± 1